Easiest reactions found, calculated (gas phase, electronic energies; reactants and products apart)

reactant: C=C=CC(O)=S.N#CN=C=O
product: C=C1C=C(O)SC(N=C=O)=N1
barrier: 17.2 ± 0.8 kcal/mol
reaction energy: -40.3 ± 0.8 kcal/mol

reactant: C=C=CC(O)=S.N#CN=C=O
product: C=C1C=C(O)SC(=O)N1C#N
barrier: 20.9 ± 0.8 kcal/mol
reaction energy: -32.3 ± 0.8 kcal/mol

reactant: C=C=CC(O)=S.N#CN=C=O
product: C=C=CC1(O)N=C=NC(=O)S1
barrier: 21.5 ± 0.8 kcal/mol
reaction energy: 16.6 ± 0.8 kcal/mol

reactant: C=C=CC(O)=S.N#CN=C=O
product: C=C1C(=O)N=C=NC1C(O)=S
barrier: 26.4 ± 0.8 kcal/mol
reaction energy: -1.9 ± 0.8 kcal/mol

reactant: C=C=CC(O)=S.N#CN=C=O
product: O=C1C/C(=C\C(O)=S)N=C=N1
barrier: 33.8 ± 0.8 kcal/mol
reaction energy: -7.2 ± 0.8 kcal/mol

reactant: C=C=CC(O)=S.N#CN=C=O
product: C#CC(C(=O)NC#N)C(O)=S
barrier: 46.2 ± 0.8 kcal/mol
reaction energy: -9.5 ± 0.8 kcal/mol

reactant: C=C=CC(O)=S.N#CN=C=O
product: N#CN(C=O)CC#CC(O)=S
barrier: 62.4 ± 0.8 kcal/mol
reaction energy: -3.3 ± 0.8 kcal/mol

reactant: CSC1=CC(C)PCO1
product: C/C=C/C(=O)SC.C=P
barrier: 29.8 ± 0.6 kcal/mol
reaction energy: 15.7 ± 0.6 kcal/mol

reactant: CSC1=CC(C)PCO1
product: CSC#CC(C)PCO
barrier: 103.1 ± 2.1 kcal/mol
reaction energy: 27.9 ± 0.6 kcal/mol

reactant: C#CC(C=C)OC(=O)CB(O)O
product: C#C/C=C/COC(=O)CB(O)O
barrier: 39.3 ± 0.8 kcal/mol
reaction energy: -6.8 ± 0.8 kcal/mol

reactant: C#CC(C=C)OC(=O)CB(O)O
product: C=CC=C=COC(=O)CB(O)O
barrier: 44.6 ± 0.9 kcal/mol
reaction energy: -3.6 ± 0.8 kcal/mol

reactant: C#CC(C=C)OC(=O)CB(O)O
product: C#CC1=CCC(O)(CB(O)O)O1
barrier: 65.4 ± 0.8 kcal/mol
reaction energy: -4.5 ± 0.8 kcal/mol

reactant: C#CC(C=C)OC(=O)CB(O)O
product: O=C(CB(O)O)OC1=CCC=C1
barrier: 69.1 ± 0.8 kcal/mol
reaction energy: -38.3 ± 0.8 kcal/mol

reactant: C#CC(C=C)OC(=O)CB(O)O
product: C#C.C=C=COC(=O)CB(O)O
barrier: 71.8 ± 0.8 kcal/mol
reaction energy: 39.9 ± 0.8 kcal/mol

reactant: C=CC(C#N)OC(C)=O
product: CC(=O)OC/C=C/C#N
barrier: 44.2 ± 0.6 kcal/mol
reaction energy: -6.1 ± 0.6 kcal/mol

reactant: C=CC(C#N)OC(C)=O
product: CC(=O)OC/C=C\C#N
barrier: 44.4 ± 0.6 kcal/mol
reaction energy: -5.9 ± 0.6 kcal/mol

reactant: C=CC(C#N)OC(C)=O
product: C=C=CC#N.CC(=O)O
barrier: 65.4 ± 0.6 kcal/mol
reaction energy: 20.9 ± 0.6 kcal/mol

reactant: C=CC(C#N)OC(C)=O
product: C=CC(C#N)OC(=C)O
barrier: 77.1 ± 0.6 kcal/mol
reaction energy: 26.6 ± 0.6 kcal/mol

reactant: C=CC(C#N)OC(C)=O
product: C=CC1OC(=O)CC1=N
barrier: 96.4 ± 0.7 kcal/mol
reaction energy: -1.8 ± 0.6 kcal/mol